Computed reactions, easiest found (gas phase, electronic energies; reactants and products apart; from a machine-learned potential)

Reactions of C=[O+][O-].O/C=C/c1ccccc1
  O[C@H]1OOC[C@@H]1c1ccccc1   activation energy -0.27 ± 0.02 eV, reaction energy -2.96 ± 0.02 eV
  O[C@H]1COO[C@@H]1c1ccccc1   activation energy 0.12 ± 0.02 eV, reaction energy -2.65 ± 0.02 eV
  O/C=C/C1=CC=C[C@H]2OOC[C@@H]12   activation energy 0.30 ± 0.02 eV, reaction energy -1.50 ± 0.02 eV
  O/C=C/C1=CC=C[C@H]2COO[C@@H]12   activation energy 0.31 ± 0.02 eV, reaction energy -1.51 ± 0.02 eV
  O/C=C/C1=C[C@H]2OOC[C@H]2C=C1   activation energy 0.34 ± 0.02 eV, reaction energy -1.45 ± 0.02 eV
  O/C=C/[C@]12C=CC=C[C@H]1COO2   activation energy 0.45 ± 0.02 eV, reaction energy -1.28 ± 0.02 eV
  C=O.O[C@H]1O[C@@H]1c1ccccc1   activation energy 1.05 ± 0.09 eV, reaction energy -3.53 ± 0.02 eV